Computed reactant, transition state and product (gas phase, electronic energies; ±0.7 kcal/mol)

N#C[C@]1(O)[C@@H]2CC[C@@H]21 → N=C=C(O)C1C=CC1

Start (Å)
N 1.15 1.26 -2.33
C 1.15 0.78 -1.28
C 1.10 0.20 0.05
O 2.32 0.14 0.71
C -0.12 0.39 0.92
C -1.38 0.44 0.08
C -1.03 -0.96 -0.52
C 0.23 -0.99 0.34
H 2.58 1.04 0.94
H 0.03 0.76 1.93
H -2.28 0.41 0.68
H -1.45 1.27 -0.63
H -0.87 -1.01 -1.59
H -1.74 -1.72 -0.22
H 0.69 -1.84 0.82

Saddle point (Å), 61.9 kcal/mol above the start
N 0.22 1.28 -1.76
C 1.13 0.77 -1.12
C 1.30 0.03 0.02
O 2.37 0.08 0.86
C -0.38 0.25 1.05
C -1.36 0.39 0.06
C -0.98 -0.97 -0.54
C 0.26 -0.96 0.40
H 2.80 0.94 0.78
H -0.10 0.80 1.93
H -2.32 0.89 0.10
H -0.69 1.32 -0.98
H -0.80 -1.03 -1.61
H -1.66 -1.76 -0.23
H 0.59 -1.85 0.92

Product (Å), +25.8 kcal/mol from the start
N 1.23 1.09 -2.45
C 1.16 0.73 -1.26
C 1.20 0.18 -0.07
O 2.24 0.41 0.83
C -0.75 -0.05 1.57
C -1.88 -0.19 0.86
C -1.19 -0.81 -0.34
C 0.13 -0.68 0.49
H 2.98 0.79 0.36
H -0.52 0.35 2.54
H -2.91 0.05 1.05
H 0.80 2.00 -2.61
H -1.21 -0.22 -1.25
H -1.46 -1.84 -0.58
H 0.56 -1.64 0.78

Changing bonds at start, saddle and product (Å; atoms numbered as listed): C3–C5 1.51, 1.98, 2.56; C6–H12 1.09, 1.54, 4.90; N1–H12 3.11, 1.20, 1.02


C[C@@H]1CC=C(CS)[C@@]1(C)CCl → C[C@@H]1CC[C@@]2(CS2)[C@@]1(C)CCl

Start (Å)
C -2.28 -0.08 -0.39
C -1.14 0.89 -0.09
C -0.54 1.41 -1.41
C 0.62 0.48 -1.64
C 0.92 -0.22 -0.55
C 1.97 -1.28 -0.48
S 1.30 -2.96 -0.73
C 0.06 0.22 0.63
C -0.32 -0.90 1.60
C 0.76 1.34 1.40
Cl 2.33 0.87 2.13
H -2.72 -0.47 0.53
H -3.06 0.43 -0.95
H -1.92 -0.92 -0.98
H -1.53 1.72 0.52
H -1.27 1.38 -2.23
H -0.19 2.45 -1.34
H 1.14 0.39 -2.59
H 2.45 -1.32 0.49
H 2.74 -1.11 -1.23
H 0.79 -2.73 -1.94
H -0.99 -0.51 2.37
H -0.81 -1.72 1.09
H 0.56 -1.29 2.10
H 0.98 2.18 0.74
H 0.13 1.68 2.22

Saddle point (Å), 50.9 kcal/mol above the start
C -2.20 -0.39 -0.33
C -1.15 0.70 -0.14
C -0.58 1.17 -1.50
C 0.64 0.29 -1.68
C 1.02 -0.24 -0.44
C 1.97 -1.36 -0.41
S 0.82 -2.63 -1.13
C 0.10 0.21 0.65
C -0.18 -0.81 1.75
C 0.73 1.48 1.26
Cl 2.36 1.20 1.94
H -2.62 -0.70 0.62
H -3.01 -0.01 -0.96
H -1.77 -1.26 -0.82
H -1.60 1.54 0.39
H -1.31 1.04 -2.30
H -0.30 2.22 -1.49
H 1.36 0.44 -2.47
H 2.25 -1.66 0.60
H 2.84 -1.21 -1.03
H 0.36 -0.98 -1.89
H -0.92 -0.42 2.44
H -0.54 -1.74 1.32
H 0.73 -1.02 2.31
H 0.84 2.26 0.51
H 0.11 1.83 2.07

Product (Å), -1.1 kcal/mol from the start
C -2.32 -0.43 -0.15
C -1.18 0.59 -0.12
C -0.71 0.95 -1.56
C 0.73 0.44 -1.71
C 0.89 -0.53 -0.56
C 2.09 -1.36 -0.41
S 0.64 -2.30 -0.97
C 0.10 0.07 0.60
C -0.15 -0.85 1.78
C 0.80 1.35 1.10
Cl 2.46 1.09 1.72
H -2.68 -0.66 0.85
H -3.15 -0.02 -0.72
H -2.01 -1.35 -0.63
H -1.54 1.48 0.40
H -1.37 0.47 -2.28
H -0.77 2.03 -1.74
H 1.45 1.25 -1.60
H 2.43 -1.61 0.59
H 2.88 -1.25 -1.14
H 0.91 -0.04 -2.67
H -0.76 -0.35 2.52
H -0.65 -1.76 1.46
H 0.79 -1.13 2.25
H 0.89 2.10 0.32
H 0.23 1.77 1.92

Changing bonds at start, saddle and product (Å; atoms numbered as listed): S7–H21 1.34, 1.87, 2.85; C4–H21 3.22, 1.31, 1.09; C5–S7 2.77, 2.49, 1.83